Calculated relative energies of isomers, eV (electronic energies, gas phase; best shapes found; from a machine-learned potential, ±0.02 eV)

C[C@H]1CCC[C@@]1(C)C[SiH3]  0.00
CCCC(C)C1C[SiH2]C1  0.40
C=C(C[SiH3])C(C)CCC  0.63

BC#CC1CN1  0.00
[BH2-]=C=C=C[NH+]=C  0.29
B=C=C=CCN  0.32
B/C=C1\C2CN12  0.50

CC(C)=CC#[N+][O-]  0.00
CC(C)=C=C=NO  0.92
CC(C)=C=CN=O  0.97

C=NC(C#N)C#CC  0.00
CC#CC1(C#N)CN1  0.24
C/C=C1/N2CC12C#N  0.71
CC#CC12CN1C2=N  1.57
C=C=C1C(=N)C12CN2  2.45

CCSC(C=O)CC  0.00
CCSCCCC=O  0.09
CCS[C@H]1CC[C@H]1O  0.52

O=C(S)/C=C(\F)CO  0.00
OC/C(F)=C/C(O)=S  0.10
OC(=S)CC1(F)CO1  0.35
O/C=C(F)\C=C(/O)S  0.56
OCC1(F)C=C(O)S1  0.63
O/C(S)=C/C1(F)CO1  1.04